Addition, calculated (gas phase, no zero-point energy; relative to separate molecules; closed-shell steps only; from a machine-learned potential, ±0.8 kcal/mol)

reaction energy, barrier in kcal/mol
C=C(F)C(C)Cl.N/N=C/SS → C[C@H](Cl)[C@](C)(F)[C@@H](N=N)SS: -20, 44
C/C=C/C(C)F.CC(F)NN → CC[C@H]([C@H](C)F)N(N)[C@H](C)F: -14, 85
O=C/C=C\O.S=C1CCCS1 → O=CCC(O)SC1=CCCS1: -9, 24
CCCC(=O)F.CN=C=NS → C=N/C(=N\S)C(O)(F)CCC: -5, 53
N/C=C(\Cl)CS.O=C[SiH]1NN1 → N/C=C(\Cl)CSC(O)[SiH]1NN1: -21, 33